Calculated reactions (gas phase, no zero-point energy; closed-shell steps only)

**C=CC([SiH3])C(N)N**

| product | barrier (kcal/mol) | kind |
|---|---|---|
| C/C=C/[SiH3].N=CN | 42.7 ± 0.5 |  |
| C[C@@H]1[SiH2][C@H]1C(N)N | 55.5 ± 0.5 |  |
| C=CC([SiH3])C=N.N | 57.3 ± 0.5 | loss of ammonia |
| C=C/C([SiH3])=C/N.N | 59.2 ± 0.5 | loss of ammonia |
| C=C/C([SiH3])=C\N.N | 60.4 ± 0.5 | loss of ammonia |
| C=C[C@@H]1[SiH2]N[C@@H]1N.[H][H] | 62.2 ± 0.5 | loss of hydrogen |

**CNC(C)CP**

| product | barrier (kcal/mol) | kind |
|---|---|---|
| C/C=C\P.CN | 61.6 ± 0.4 | loss of methylamine |
| C=P.CCNC | 79.5 ± 0.5 |  |
| C.C/N=C/CP | 82.0 ± 2.0 | loss of methane |
| C/C=N/C.CP | 95.9 ± 0.4 |  |

**C=NCC(C)(C)C=S**

| product | barrier (kcal/mol) | kind |
|---|---|---|
| C=NCSC=C(C)C | 31.6 ± 0.6 | [3,3] sigmatropic shift |
| C=C(C)C=S.C=NC | 52.4 ± 0.6 |  |
| C=NC=C(C)C.C=S | 55.2 ± 0.6 |  |
| C=NC.CC(C)=C=S | 60.1 ± 0.6 |  |
| CC1=CSCN(C)C1 | 69.8 ± 0.6 |  |

**C=C=C(O)C(CO)PS**

| product | barrier (kcal/mol) | kind |
|---|---|---|
| C=CC(=[OH+])C(CO)P[S-] | 11.6 ± 0.6 | [1,5] hydrogen shift |
| C=C/C(O)=C\PS.C=O | 35.3 ± 0.6 | loss of formaldehyde |
| C=C/C(O)=C/PS.C=O | 36.2 ± 0.6 | loss of formaldehyde |
| CC#CO.O/C=C\PS | 61.2 ± 0.6 |  |
| CC1=C(O)C(PS)CO1 | 61.4 ± 0.6 |  |